Calculated reaction path (electronic energies, gas phase; machine-learned potential, ±3 kJ/mol)

CC[C@H]1C/C(=C\S)C[C@H]1C → CC[C@H]1C[C@H](C=S)C[C@H]1C

Reactant (Å):
C -0.6 -2.7 1.0
C -0.0 -1.3 1.0
C -0.9 -0.2 0.4
C -0.5 1.2 0.9
C 0.6 1.6 0.1
C 1.6 2.5 0.5
S 1.5 3.4 2.0
C 0.6 0.8 -1.2
C -0.7 0.0 -1.1
C -0.6 -1.2 -2.0
H 0.0 -3.4 1.4
H -1.6 -2.7 1.5
H -0.9 -3.0 -0.1
H 0.2 -1.0 2.0
H 1.0 -1.3 0.5
H -1.9 -0.4 0.6
H -1.4 1.9 0.8
H -0.3 1.2 2.0
H 2.4 2.7 -0.2
H 2.8 3.5 2.1
H 1.5 0.2 -1.3
H 0.7 1.5 -2.1
H -1.5 0.7 -1.5
H -1.6 -1.8 -2.0
H 0.2 -1.9 -1.8
H -0.5 -0.9 -3.1

Transition state (Å), 199 kJ/mol above it:
C -0.6 -2.6 1.1
C 0.0 -1.2 1.1
C -0.8 -0.2 0.4
C -0.5 1.2 0.9
C 0.6 1.7 0.0
C 1.5 2.8 0.4
S 1.3 3.8 1.7
C 0.7 0.9 -1.2
C -0.6 -0.0 -1.1
C -0.5 -1.3 -1.9
H 0.1 -3.3 1.6
H -1.5 -2.6 1.6
H -0.8 -3.0 0.1
H 0.2 -0.9 2.1
H 1.0 -1.3 0.6
H -1.9 -0.4 0.6
H -1.3 1.9 0.8
H -0.2 1.3 2.0
H 2.1 3.1 -0.4
H 2.0 1.9 1.0
H 1.6 0.2 -1.2
H 0.7 1.4 -2.1
H -1.4 0.6 -1.5
H -1.5 -1.8 -1.9
H 0.3 -1.9 -1.6
H -0.4 -1.0 -3.0

Product (Å), at +9 kJ/mol:
C -0.6 -2.7 1.0
C 0.1 -1.3 1.1
C -0.7 -0.2 0.5
C -0.3 1.2 1.1
C 0.9 1.5 0.3
C 1.3 3.0 0.3
S 0.5 4.2 0.9
C 0.7 0.9 -1.1
C -0.6 0.1 -1.0
C -0.6 -1.1 -1.9
H 0.1 -3.5 1.5
H -1.5 -2.7 1.6
H -0.8 -3.0 0.0
H 0.4 -1.1 2.1
H 1.1 -1.4 0.5
H -1.8 -0.4 0.8
H -1.1 1.9 0.9
H -0.2 1.2 2.2
H 2.2 3.2 -0.3
H 1.8 1.0 0.8
H 1.6 0.2 -1.3
H 0.7 1.6 -1.8
H -1.4 0.8 -1.3
H -1.6 -1.6 -1.8
H 0.2 -1.8 -1.7
H -0.5 -0.8 -2.9

Bond lengths, start to saddle to product (Å; atoms in order): S7-H20 1.34, 2.19, 3.44; C5-H20 3.55, 1.70, 1.10


C=C=C1CCOC=C1S → C=CC1=C([S-])C=[O+]CC1 ([1,4] hydrogen shift)

Reactant (Å):
C 1.8 2.4 -0.4
C 1.0 1.3 -0.2
C 0.3 0.3 -0.1
C 0.5 -0.7 1.1
C -0.8 -1.2 1.6
O -1.5 -1.9 0.5
C -1.5 -1.2 -0.7
C -0.8 -0.1 -1.0
S -1.1 0.7 -2.5
H 1.6 3.4 0.0
H 2.7 2.3 -1.0
H 1.0 -0.2 1.9
H 1.1 -1.5 0.8
H -0.7 -1.9 2.4
H -1.5 -0.4 1.9
H -2.2 -1.6 -1.4
H 0.1 0.7 -3.0

Transition state (Å), 127 kJ/mol above it:
C 1.9 2.1 -0.5
C 1.0 1.1 -0.8
C 0.2 0.2 -0.2
C 0.5 -0.6 1.0
C -0.9 -1.1 1.6
O -1.6 -1.8 0.6
C -1.6 -1.3 -0.7
C -0.9 -0.2 -1.0
S -1.0 0.7 -2.5
H 1.8 2.7 0.4
H 2.7 2.4 -1.2
H 0.9 0.0 1.8
H 1.1 -1.4 0.8
H -0.8 -1.7 2.4
H -1.5 -0.2 1.8
H -2.3 -1.8 -1.3
H 0.5 1.0 -2.1

Product (Å), at +28 kJ/mol:
C 2.2 1.6 -0.3
C 1.1 1.2 -0.9
C 0.2 0.2 -0.4
C 0.3 -0.4 0.9
C -1.0 -0.8 1.5
O -1.7 -1.6 0.5
C -1.7 -1.3 -0.7
C -0.9 -0.2 -1.2
S -1.5 0.4 -2.7
H 2.4 1.4 0.8
H 2.9 2.3 -0.7
H 0.8 0.3 1.6
H 1.0 -1.3 0.9
H -1.0 -1.3 2.4
H -1.6 0.1 1.6
H -2.3 -1.9 -1.4
H 0.9 1.5 -2.0

Changing bonds at start, saddle and product (Å; atoms numbered as listed): S9-H17 1.34, 1.68, 2.81; C2-H17 2.97, 1.35, 1.08


CC(O)CNC(C)C → C/C=C\NC(C)C.O (loss of water)

Reactant (Å):
C -2.1 1.9 -0.6
C -1.0 1.3 -1.4
O -1.4 0.2 -2.1
C 0.3 1.0 -0.6
N -0.0 -0.1 0.3
C 1.2 -0.8 0.8
C 0.8 -1.5 2.1
C 1.7 -1.7 -0.2
H -2.4 1.2 0.1
H -1.8 2.8 -0.1
H -3.0 2.1 -1.3
H -0.7 2.1 -2.2
H -1.3 -0.6 -1.5
H 1.1 0.7 -1.3
H 0.6 1.9 -0.1
H -0.6 0.3 1.1
H 1.9 -0.0 1.1
H 0.4 -0.8 2.9
H 1.6 -2.0 2.5
H -0.0 -2.2 1.9
H 2.6 -2.2 0.2
H 1.0 -2.5 -0.4
H 1.9 -1.2 -1.1

Transition state (Å), 304 kJ/mol above it:
C -2.3 1.0 -0.9
C -1.0 1.4 -1.3
O -0.5 0.2 -2.7
C 0.2 1.1 -0.5
N 0.0 0.3 0.7
C 1.2 -0.4 1.0
C 1.0 -1.0 2.4
C 1.5 -1.6 0.1
H -2.3 0.0 -0.4
H -2.7 1.7 -0.1
H -3.0 1.1 -1.7
H -0.9 2.3 -1.9
H -1.1 -0.6 -2.7
H 0.2 0.3 -1.6
H 1.0 1.8 -0.5
H -0.2 0.9 1.4
H 2.1 0.2 1.1
H 0.8 -0.2 3.2
H 1.9 -1.5 2.8
H 0.2 -1.7 2.5
H 2.4 -2.1 0.4
H 0.6 -2.2 0.0
H 1.7 -1.2 -0.9

Product (Å), at +21 kJ/mol:
C -2.2 1.9 -0.4
C -0.8 2.0 -1.0
O -1.2 -1.7 -1.9
C 0.2 1.1 -0.7
N 0.0 0.1 0.2
C 1.2 -0.4 0.9
C 0.8 -1.3 2.1
C 2.1 -1.2 -0.1
H -2.6 0.9 -0.6
H -2.2 2.1 0.7
H -2.8 2.6 -0.9
H -0.6 2.8 -1.7
H -0.8 -1.2 -1.1
H -1.4 -1.0 -2.5
H 1.2 1.2 -1.1
H -0.7 0.3 0.9
H 1.8 0.4 1.3
H 0.2 -0.7 2.8
H 1.6 -1.7 2.6
H 0.2 -2.1 1.7
H 3.0 -1.6 0.4
H 1.5 -2.1 -0.4
H 2.4 -0.6 -0.9

Changing bonds at start, saddle and product (Å; atoms numbered as listed): C2-O3 1.42, 1.94, 3.81; C4-H14 1.09, 1.36, 3.22; O3-H14 2.63, 1.30, 0.96